Lowest calculated barriers found (electronic energies, gas phase; reactants and products apart; closed-shell steps only)

reaction, barrier, reaction energy (kcal/mol)
C=CCC1(Cl)CO1 -> C=CCC(=O)CCl | 46.8 ± 0.5 | -22.3 ± 0.5
C=CCC1(Cl)CO1 -> C=C/C=C1\CO1.Cl | 52.5 ± 0.5 | 23.3 ± 0.5
C=CCC1(Cl)CO1 -> C=CCC(Cl)C=O | 57.6 ± 2.1 | -18.8 ± 0.5
C=CCC1(Cl)CO1 -> C=C/C=C(/Cl)CO | 65.5 ± 0.5 | -12.6 ± 0.5
[NH+]#CN(CCN)[B-](F)(F)F -> N#CN(CC[NH3+])[B-](F)(F)F | 19.0 ± 0.7 | -1.5 ± 0.7
[NH+]#CN(CCN)[B-](F)(F)F -> C=CN.F.N=C=NB(F)F | 63.8 ± 0.7 | 41.5 ± 0.7
[NH+]#CN(CCN)[B-](F)(F)F -> C=CN(C#[NH+])[B-](F)(F)F.N | 67.6 ± 0.7 | 25.6 ± 0.7
N/C=C(\Cl)CS.O=C[SiH]1NN1 -> N=C[C@@](Cl)(CS)[C@H](O)[SiH]1NN1 | 19.5 ± 0.8 | -21.5 ± 0.8
N/C=C(\Cl)CS.O=C[SiH]1NN1 -> N[C@@H](/C(Cl)=C/S)[C@H](O)[SiH]1NN1 | 26.7 ± 0.8 | -20.1 ± 0.8
N/C=C(\Cl)CS.O=C[SiH]1NN1 -> N=C[C@@](Cl)(CS)[C@@H](O)[SiH]1NN1 | 28.0 ± 0.8 | -21.8 ± 0.8
N/C=C(\Cl)CS.O=C[SiH]1NN1 -> N/C=C(\Cl)CSC(O)[SiH]1NN1 | 33.0 ± 0.8 | -20.7 ± 0.8
N/C=C(\Cl)CS.O=C[SiH]1NN1 -> O=C[Si]1(N/C=C(\Cl)CS)NN1.[H][H] | 38.6 ± 0.9 | -11.4 ± 0.8
N/C=C(\Cl)CS.O=C[SiH]1NN1 -> N=CC(Cl)(CS)OC[SiH]1NN1 | 44.2 ± 0.8 | -7.3 ± 0.8
N=CCCOCS -> C=S.N=CCCO | 42.0 ± 0.5 | 15.5 ± 0.5
N=CCCOCS -> CCOCS.[C-]#[NH+] | 89.2 ± 0.5 | 22.1 ± 0.5
N=CCCOCS -> C#N.CCOCS | 101.7 ± 0.5 | 6.9 ± 0.5
CC12O[S+]1[C-]2C(Br)Br.N=C(Br)CO -> C[C@@]1(OCC(=N)Br)OS[C@H]1C(Br)Br | 48.1 ± 0.9 | -16.6 ± 0.9
CC/N=N/C(N)SCC -> CC=S.CCN/N=C/N | 33.5 ± 0.6 | 17.4 ± 0.6
CC/N=N/C(N)SCC -> CCN=N.CCSC=N | 52.4 ± 0.6 | 16.4 ± 0.6
CC/N=N/C(N)SCC -> CCN/N=C(/N)SCC | 63.8 ± 0.6 | -8.2 ± 0.6
CC/N=N/C(N)SCC -> C/C=N/NC(N)SCC | 67.8 ± 0.6 | -1.4 ± 0.6
C=CC(C)OCCCO -> C/C=C/C.O=CCCO | 45.4 ± 0.4 | 4.0 ± 0.4
C=CC(C)OCCCO -> C=CCOC(C)C=C.O | 72.6 ± 0.4 | 15.3 ± 0.4
C=CC(C)OCCCO -> C=CC(C)O.C=CCO | 72.7 ± 0.4 | 18.8 ± 0.4
C=CC(C)OCCCO -> C=C.C=COCCCO | 87.9 ± 2.0 | 27.7 ± 0.4
CCC#CCC.CSC1=NC1C -> CC=C=C(CC)N1[C@H](C)[C@@H]1SC | 32.3 ± 0.8 | -20.9 ± 0.8
CCC#CCC.CSC1=NC1C -> CC/C=C(\CC)N1C(C)=C1SC | 40.0 ± 0.9 | 0.7 ± 0.8
C=CC1=NS[SiH2]C1(N)NN -> C=CC1=NS[SiH2]/C1=N\N.N | 57.7 ± 0.7 | -1.2 ± 0.7
C=CC1=NS[SiH2]C1(N)NN -> C=CC1=NS[SiH2]C1=N.NN | 57.7 ± 0.7 | 16.7 ± 0.7
C=CC1=NS[SiH2]C1(N)NN -> C=CC1=NS[SiH2]/C1=N/N.N | 58.8 ± 0.7 | 4.0 ± 0.7
C=CC1=NS[SiH2]C1(N)NN -> C=C[C@@]12NS[SiH2][C@]1(N)N2N | 64.8 ± 0.7 | 17.6 ± 0.7
C=CC1=NS[SiH2]C1(N)NN -> C/C=C1\N=S=[SiH]C1(N)NN | 84.8 ± 2.1 | 31.1 ± 2.1
O=C1OCC1N=S -> C=CN=S.O=C=O | 33.6 ± 2.1 | -21.4 ± 2.1
O=C1OCC1N=S -> O=C1OCC=NS1 | 35.3 ± 2.1 | -33.6 ± 2.1
O=C1OCC1N=S -> O=C1OC/C1=N/S | 44.7 ± 2.1 | -17.1 ± 2.1
C=CC(CS)COC -> C/C=C/COC.C=S | 43.0 ± 0.6 | 26.7 ± 0.6
C=CC(CS)COC -> COC[C@@H]1CS[C@H]1C | 54.6 ± 2.1 | -5.0 ± 0.6
C=CC(CS)COC -> C=CC(=C)CS.CO | 72.5 ± 0.6 | 12.9 ± 0.6
C=CC(CS)COC -> C[C@@H]1COC[C@H]1CS | 92.2 ± 0.6 | -19.4 ± 0.6
C=CC(CS)COC -> C[C@@H]1COC[C@@H]1CS | 99.0 ± 2.1 | -18.6 ± 0.6
C=CC(CS)COC -> C=C[C@@H](CO)[C@@H](C)S | 107.1 ± 2.1 | -10.5 ± 0.6
C[C@@]12C[C@]1(C=S)C2=O -> C=C(C=S)C(C)=C=O | 39.6 ± 0.7 | -22.4 ± 0.6
C[C@@]12C[C@]1(C=S)C2=O -> C=C1CC(C=S)=C1O | 52.7 ± 0.6 | -16.0 ± 0.6
C[C@@]12C[C@]1(C=S)C2=O -> CC1=C(O)C(=C=S)C1 | 62.0 ± 2.1 | -2.6 ± 0.6